Easiest reactions found, calculated (gas phase, no zero-point energy; reactants and products apart; ±0.6 kcal/mol)

C=CN(C)C.FCCl

| product | barrier (kcal/mol) | reaction energy (kcal/mol) | kind |
|---|---|---|---|
| CN(C)C(Cl)CCF | 53.6 | -28.7 |  |
| C[C@@H]([C@@H](F)Cl)N(C)C | 56.0 | -22.0 | addition |
| CN(C)[C]CCCl.F | 69.2 | +17.1 |  |
| CN(C)CCC(F)Cl | 88.7 | -24.2 | addition |


Br.NC(=O)CCl

| product | barrier (kcal/mol) | reaction energy (kcal/mol) | kind |
|---|---|---|---|
| NC(O)(Br)CCl | 10.9 | +4.1 | addition |
| [NH3+]C([O-])(Br)CCl | 19.2 | +17.5 | addition |